Calculated reactions, lowest barriers found (gas phase, no zero-point energy; products apart; closed-shell steps only; from a machine-learned potential)

Start: C=C(Oc1ccccc1)C1CO1
1. C=C(Oc1ccccc1)C(C)=O; energy change -28.7 ± 0.5 kcal/mol   barrier 64.0 ± 2.1 kcal/mol
2. C/C(=C\C=O)Oc1ccccc1; energy change -29.1 ± 0.5 kcal/mol   barrier 65.8 ± 2.1 kcal/mol
3. C#CC1CO1.O=C1C=CC=CC1; energy change 50.8 ± 0.5 kcal/mol   barrier 75.1 ± 0.5 kcal/mol

* * *

Start: C=C(C=O)C1CO1
1. C=C(C=O)CC=O; energy change -22.1 ± 0.3 kcal/mol   barrier 54.0 ± 2.0 kcal/mol
2. C=[O+][CH-]C(=C)C=O; energy change 38.2 ± 0.3 kcal/mol   barrier 55.9 ± 2.0 kcal/mol  (ring opening)
3. C1=C(C2CO2)CO1; energy change 29.8 ± 0.3 kcal/mol   barrier 58.6 ± 0.3 kcal/mol  (ring closure (ring of 4))
4. C=C(C=O)C(C)=O; energy change -26.4 ± 0.3 kcal/mol   barrier 61.4 ± 2.0 kcal/mol